Calculated reactions (gas phase, no zero-point energy; relative to separate molecules; closed-shell steps only; from a machine-learned potential, ±3 kJ/mol)

Start: CNSCCC(=O)S

| product | barrier (kJ/mol) |
|---|---|
| CN1SCCC1=O.S | 125 |
| CNSCCC(O)=S | 134 |
| CNSCC=C=O.S | 292 |
| CNSC/C=C(/O)S | 299 |

---

Start: CC(=O)O.FC(F)[SiH2]Cl

| product | barrier (kJ/mol) |
|---|---|
| CC(O)(Cl)O[SiH2]C(F)F | 103 |
| C[C@@H](O)O[Si@@H](Cl)C(F)F | 107 |
| CC(=O)O[SiH2]C(F)Cl.F | 135 |
| CC(=O)O[SiH](Cl)C(F)F.[H][H] | 186 |

---

Start: C=[N+](C)[O-].COC(=O)[SiH2]Cl

| product | barrier (kJ/mol) |
|---|---|
| COC(=O)[SiH](Cl)ON(C)C | 26 |
| C=NC.COC(=O)[SiH](O)Cl | 127 |
| C=[N+]([O-])CC(O)(OC)[SiH2]Cl | 137 |

---

Start: CC(=O)O.FC(F)(F)O[SiH2]Cl

| product | barrier (kJ/mol) |
|---|---|
| CC(=O)Cl.O[SiH2]OC(F)(F)F | 150 |
| CC=O.O[SiH](Cl)OC(F)(F)F | 159 |

---

Start: C=CC=C.CC(=O)O[SiH2]Cl

| product | barrier (kJ/mol) |
|---|---|
| C/C=C\C[SiH](Cl)OC(C)=O | 108 |
| CC1(O[SiH2]Cl)CC=CCO1 | 149 |
| C=C[C@@H](C)[Si@H](Cl)OC(C)=O | 177 |
| C/C=C/C[SiH](Cl)OC(C)=O | 198 |
| C=C=CCC(C)(O)O[SiH2]Cl | 230 |

---

Start: C#N.NC(=O)[SiH2]Cl

| product | barrier (kJ/mol) |
|---|---|
| N=COC(=N)[SiH2]Cl | 125 |
| C=N[SiH](Cl)C(N)=O | 197 |
| N=CO/C(N)=[SiH]/Cl | 209 |

---

Start: C[SiH2]CCSC

| product | barrier (kJ/mol) |
|---|---|
| C=C[SiH2]C.CS | 286 |
| C=CSC.C[SiH3] | 323 |
| CCSC[SiH2]C | 348 |

---

Start: C=[N+](C)[O-].CC(C)(C)[SiH2]Cl

| product | barrier (kJ/mol) |
|---|---|
| C=NC.CC(C)(C)[SiH](O)Cl | 139 |
| C=NC.CC(C)(C)O[SiH2]Cl | 168 |